Calculated barriers (gas phase, no zero-point energy; relative to separate molecules)

C=C1CC=C1OC(N)SC

| product | barrier (eV) | kind |
|---|---|---|
| C=C1CCC1=O.CSC=N | 1.21 ± 0.03 |  |
| C=C1CC=C1O.CSC=N | 1.61 ± 0.03 |  |
| C=C=C(C=C)OC(N)SC | 1.84 ± 0.03 | ring opening |
| C=C1CC=C1OC=N.CS | 1.99 ± 0.03 | loss of methanethiol |

* * *

CNO/C(ON)=C(/N)NCO

| product | barrier (eV) | kind |
|---|---|---|
| CNC([O-])(ON)/C(N)=[NH+]/CO | 0.54 ± 0.03 | [1,2] shift of a group |

* * *

[NH3+]C[SiH3]

| product | barrier (eV) | kind |
|---|---|---|
| C[SiH2][NH3+] | 2.22 ± 0.01 |  |
| C1[NH2+][SiH2]1.[H][H] | 2.29 ± 0.01 | loss of hydrogen |
| [H][H].[NH2+]=C[SiH3] | 3.54 ± 0.01 | loss of hydrogen |
| [H][H].[NH3+]C=[SiH2] | 3.71 ± 0.01 | loss of hydrogen |

* * *

C=C(N)/C=C/S.CC1CC2=NNN=C21

| product | barrier (eV) | kind |
|---|---|---|
| C[C@H]1CC2=NN([C@](C)(N)/C=C/S)N=C21 | 0.96 ± 0.04 | addition |

* * *

CC1(N=O)C=C(O)C1=S

| product | barrier (eV) | kind |
|---|---|---|
| CC1=[N+]([O-])C(=S)C(O)=C1 | 0.86 ± 0.03 | [1,2] shift of a group |
| CC1=NOC1C(O)=C=S | 1.64 ± 0.03 | [2,6] sigmatropic shift |
| CC1(N=O)CC(=O)C1=S | 3.37 ± 0.03 |  |
| CC(C=S)(C=C=O)N=O | 3.58 ± 0.03 |  |

* * *

C=C1C=C(C)N=CP1

| product | barrier (eV) | kind |
|---|---|---|
| C=C1CC(C)=NC=P1 | 1.53 ± 0.03 | [1,5] hydrogen shift |
| C=C1C2C(C)=NCP12 | 1.69 ± 0.09 |  |
| C=C1P=CN2[C@H](C)[C@@H]12 | 2.15 ± 0.09 |  |
| CC1=CC(=P)CC=N1 | 2.42 ± 0.03 | [1,3] shift of a group |

* * *

B[C@]1(C)C[C@@](C)(Cl)[C@H]1C

| product | barrier (eV) | kind |
|---|---|---|
| C[C@H]1BC[C@@](C)(Cl)[C@H]1C | 0.93 ± 0.03 |  |
| B[C@]1(C)C=C(C)[C@H]1C.Cl | 2.32 ± 0.03 | loss of hydrogen chloride |

* * *

CC1COC(Cl)=NC1=O

| product | barrier (eV) | kind |
|---|---|---|
| C=CC.O=C=NC(=O)Cl | 1.85 ± 0.03 | retro-[4+2] cycloaddition |
| CC1=C(O)N=C(Cl)OC1 | 3.07 ± 0.03 | [1,3] hydrogen shift |
| C=CCOC(Cl)N=C=O | 3.30 ± 0.03 |  |